Calculated reactions (gas phase, no zero-point energy; products apart; ±0.03 eV)

C=C1CC(=N)[C@H](C)[C@H:1]([OH:2])[NH:3]1 → C=C(CC(=N)C(C)[CH:1]=[O:2])[NH2:3] (rearrangement): broken C1–N3, O2–H4; formed N3–H4; Ea = 1.96 eV, ΔE 0.40 eV

C=C1CC(=N)[C@H](C)[C@H:1]([OH:2])[NH:3]1 → C=C1CC(=N)C(C)[CH:1]=[N:3]1.[OH2:2] (loss of water): broken C1–O2, N3–H4; formed O2–H4; Ea = 2.49 eV, ΔE 0.59 eV

C[C@H]1C(=N)CC(=[CH2:1])[NH:2][C@H]1O → C[C@H]1C(=N)CC([CH3:1])=[N:2][C@H]1O ([1,3] hydrogen shift): broken N2–H3; formed C1–H3; Ea = 2.83 eV, ΔE -0.16 eV

C=C1CC(=N)[C@H:1](C)[C@H:2]([OH:3])N1 → C=C(CC(=N)[CH2:1]C)N[CH:2]=[O:3] (rearrangement): broken C1–C2, O3–H4; formed C1–H4; Ea = 3.71 eV, ΔE -0.13 eV